Lowest calculated barriers found (gas phase, no zero-point energy; reactants and products apart; machine-learned potential)

From C=NBC(C)=O.CC#CC1C=C1
→ C=N[BH-]1C=CC(C#CC)[O+]=C1C: ΔE -33.5 ± 0.8 kcal/mol, barrier 15.4 ± 0.8 kcal/mol
→ C=NBC(=C)O/C(=C/C)C1C=C1: ΔE -22.3 ± 0.8 kcal/mol, barrier 41.6 ± 0.8 kcal/mol

From C[C@@H]1N[C@]1(S)[C@@H]1NO1
→ C[C@H](N)C(=S)[C@@H]1NO1: ΔE -10.6 ± 0.6 kcal/mol, barrier 32.3 ± 0.6 kcal/mol
→ C[C@@H]1N=C1[C@@H]1NO1.S: ΔE 30.6 ± 0.6 kcal/mol, barrier 65.6 ± 0.6 kcal/mol

From CCC=C=C(N)O
→ CC/C=C/C(N)=O: ΔE -40.8 ± 0.5 kcal/mol, barrier 28.0 ± 0.5 kcal/mol
→ CC/C=C\C(N)=O: ΔE -39.1 ± 0.5 kcal/mol, barrier 34.2 ± 0.5 kcal/mol
→ CCC=C=C=O.N: ΔE 10.7 ± 0.5 kcal/mol, barrier 40.0 ± 0.5 kcal/mol
→ CC/C=C/C(=N)O: ΔE -30.3 ± 0.5 kcal/mol, barrier 41.0 ± 0.5 kcal/mol
→ C#CC(N)O.C=C: ΔE 32.1 ± 0.5 kcal/mol, barrier 63.8 ± 0.5 kcal/mol
→ CCC=C=C=N.O: ΔE 19.2 ± 0.5 kcal/mol, barrier 64.0 ± 0.5 kcal/mol
→ C#CC(N)=O.CC: ΔE 1.0 ± 0.5 kcal/mol, barrier 65.2 ± 0.5 kcal/mol

From C1CC2CC2=N1
→ [C-]#[N+]CCC=C: ΔE -29.7 ± 0.4 kcal/mol, barrier 12.7 ± 0.5 kcal/mol

From CC1N(C)OP1C
→ C/C=[N+](/C)P(C)[O-]: ΔE -39.2 ± 0.5 kcal/mol, barrier 29.2 ± 2.1 kcal/mol
→ C/C=[N+](\C)P(C)[O-]: ΔE -41.4 ± 0.5 kcal/mol, barrier 31.2 ± 2.1 kcal/mol
→ C/C=[P+](/C)O[N-]C: ΔE 47.5 ± 2.1 kcal/mol, barrier 50.8 ± 2.1 kcal/mol
→ C=PC(C)N(C)O: ΔE 18.8 ± 0.5 kcal/mol, barrier 56.8 ± 0.5 kcal/mol
→ C/N=C(/C)P(C)O: ΔE -42.4 ± 0.5 kcal/mol, barrier 91.2 ± 0.5 kcal/mol

From CC(=O)C(C)(Br)C=O
→ CC(=O)O/C=C(\C)Br: ΔE -1.6 ± 0.6 kcal/mol, barrier 50.5 ± 0.6 kcal/mol
→ C/C(Br)=C\O.C=C=O: ΔE 35.9 ± 0.6 kcal/mol, barrier 58.0 ± 0.6 kcal/mol
→ C=C1O[C@@H](O)[C@]1(C)Br: ΔE 21.1 ± 0.6 kcal/mol, barrier 65.2 ± 0.6 kcal/mol
→ C=C(O)C(C)(Br)C=O: ΔE 10.7 ± 0.6 kcal/mol, barrier 70.3 ± 0.6 kcal/mol
→ CC(=O)C(C=O)CBr: ΔE 0.7 ± 0.6 kcal/mol, barrier 72.1 ± 0.6 kcal/mol

From CC[C@@]1(C#N)O[C@@]1(C)CP
→ CC[C@](O)(C#N)[C@]1(C)CP1: ΔE -10.9 ± 0.7 kcal/mol, barrier 49.2 ± 0.7 kcal/mol
→ C=C(C)C(C#N)(CC)OP: ΔE -8.6 ± 0.7 kcal/mol, barrier 55.9 ± 0.7 kcal/mol
→ C=C(CP)C(O)(C#N)CC: ΔE -5.2 ± 0.7 kcal/mol, barrier 59.6 ± 0.7 kcal/mol
→ CCC(O)(C#N)/C(C)=C\P: ΔE -6.3 ± 0.7 kcal/mol, barrier 62.5 ± 0.7 kcal/mol
→ C=C(CP)OC(=C=N)CC: ΔE 28.2 ± 0.7 kcal/mol, barrier 64.6 ± 0.7 kcal/mol
→ C/C=C(\C#N)C(C)(O)CP: ΔE -11.6 ± 0.7 kcal/mol, barrier 64.7 ± 0.7 kcal/mol

From C=C(/C(F)=N/C)C1(ON)CC1
→ C=C1/C(=N/C)NOC12CC2.F: ΔE 0.3 ± 0.8 kcal/mol, barrier 36.3 ± 0.8 kcal/mol
→ CN1CC(C2(ON)CC2)=C1F: ΔE 22.1 ± 0.8 kcal/mol, barrier 51.1 ± 0.8 kcal/mol
→ C=N/C(F)=C(/C)C1(ON)CC1: ΔE 3.8 ± 0.8 kcal/mol, barrier 83.0 ± 0.8 kcal/mol

From NC(O)(Br)C[SiH2]NCBr
→ Br.NC(=O)C[SiH2]NCBr: ΔE -1.6 ± 0.6 kcal/mol, barrier 0.5 ± 0.6 kcal/mol
→ C=C(N)Br.O[SiH2]NCBr: ΔE -2.4 ± 0.6 kcal/mol, barrier 40.9 ± 0.7 kcal/mol

From C/C=C/C(CC)=N\CCC
→ CC/C=C(CC)\N=C\CC: ΔE -0.2 ± 0.7 kcal/mol, barrier 36.7 ± 0.7 kcal/mol

From CC=C=C(N)C(C)OC
→ C/C=C(N)/C=C/C.C=O: ΔE -5.6 ± 0.6 kcal/mol, barrier 45.6 ± 0.6 kcal/mol
→ C/C=C\C(N)=C\C.C=O: ΔE -2.3 ± 0.6 kcal/mol, barrier 45.6 ± 0.6 kcal/mol
→ C/C=C\C(N)=C/C.C=O: ΔE -2.4 ± 0.6 kcal/mol, barrier 46.1 ± 0.6 kcal/mol
→ C/C=C\C(=N)C(C)OC: ΔE -15.7 ± 0.6 kcal/mol, barrier 54.0 ± 0.6 kcal/mol
→ C/C=C/[C@@]1(N)C[C@@H]1OC: ΔE -0.6 ± 0.6 kcal/mol, barrier 55.7 ± 0.7 kcal/mol
→ C=COC.CCC#CN: ΔE 27.6 ± 0.6 kcal/mol, barrier 62.7 ± 0.7 kcal/mol
→ C=CC(N)=C=CC.CO: ΔE 16.6 ± 0.6 kcal/mol, barrier 66.5 ± 0.6 kcal/mol
→ CC#C/C(N)=C/C.CO: ΔE 12.9 ± 0.6 kcal/mol, barrier 74.5 ± 0.6 kcal/mol

From C=NC(=C=N)OC
→ C/N=C(\C#N)OC: ΔE -37.9 ± 0.5 kcal/mol, barrier 23.4 ± 0.5 kcal/mol
→ C=N[C-](C=N)[O+]=C: ΔE 19.5 ± 2.1 kcal/mol, barrier 41.8 ± 0.5 kcal/mol
→ C=NC#CN.C=O: ΔE 25.8 ± 0.5 kcal/mol, barrier 54.0 ± 0.5 kcal/mol
→ C=O.CN=C=C=N: ΔE 27.1 ± 0.6 kcal/mol, barrier 60.8 ± 0.6 kcal/mol